Computed reactions and their energies (gas phase, no zero-point energy; products apart; from a machine-learned potential, ±0.7 kcal/mol)

N[C:1]1=[N:2][O:3]S[S:4]1>>N[C:1]#[N:2].S(=[O:3])=[S:4]
broken C1-S4, N2-O3
ΔE -24.8 kcal/mol

N[C:1]1=N[O:2][S:3]S1>>N[C:1]1(N=[O:2])S[S:3]1
broken O2-S3; formed C1-S3
ΔE +14.6 kcal/mol

O1SSC([NH2:1])=[N:2]1>>O1SSC(=[NH:1])[NH:2]1
broken N1-H3; formed N2-H3
ΔE +9.8 kcal/mol

CC(C1=C[CH2:2][C@](C)(O)[C@H]1[NH2:3])=[O:1]>>C/C(=C1\C=[CH:2][C@](C)(O)[C@H]1[NH2:3])[OH:1]
broken C2-H4, N3-H5; formed O1-H5, N3-H4
ΔE +3.7 kcal/mol

CC(=O)C1=CC[C@:1]([CH3:2])([OH:3])[C@H]1N>>CC(=O)C1=CC[C:1](=[CH2:2])C1N.[OH2:3]
broken C1-O3, C2-H4; formed O3-H4
ΔE +17.0 kcal/mol

CC(=O)C1=CC[C@:1](C)([OH:2])[C@H:3]1N>>CC(=O)/C(=C/C[C:1](C)=[O:2])[CH2:3]N
broken C1-C3, O2-H4; formed C3-H4
ΔE +6.8 kcal/mol

CC(=O)C1=C[CH2:1][C@:2](C)([OH:3])[C@H]1N>>CC(=O)/C(=C/[CH3:1])C(N)[C:2](C)=[O:3]
broken C1-C2, O3-H4; formed C1-H4
ΔE +7.5 kcal/mol

CC(=O)C1=CC[C@:1]([CH3:2])([OH:3])[C@H]1N>>CC(=O)C1=CC[C:1](=[O:3])C1N.[CH4:2]
broken C1-C2, O3-H4; formed C2-H4
ΔE +9.4 kcal/mol

C[C:1]12C=C(C=N1)[O:2][C:3](=O)[O:4]2>>C[C:1]1=CC(=[O:2])C=N1.O=[C:3]=[O:4]
broken C1-O4, O2-C3
ΔE -78.4 kcal/mol

CC12OC(=O)OC(=[CH:1]1)C=[N:2]2>>C[C@]12OC(=O)OC3=C[N:2]1[C@@H:1]32
formed C1-N2
ΔE +6.7 kcal/mol